Isomers by computed energy, kJ/mol (gas phase, electronic energies; best shapes found; machine-learned potential, ±3 kJ/mol)

C/C([O-])=C\C(=O)CCCl < C=C([O-])/C=C(\O)CCCl < CC(=O)CC(=O)C[CH-]Cl < [CH-]=C(CCCl)OC(C)=O
0, 118, 191, 230

---

C[C@H]1C=CCC[C@H]1Cl < C=CCC(C)C(=C)Cl < C[C@H]1C[C@@H]2CC[C@@]21Cl
0, 95, 118